[R]C1CS1 with fluoride: calculated barriers against R (gas phase, no zero-point energy; relative to the pair in contact; products in contact; lowest routes found; from a machine-learned potential)

R = oxiranyl: C1O[C@@H]1[C@@H]1CS1.[F-] → F.[S-]/C=C/C1CO1

R,barrier / kcal/mol,reaction energy / kcal/mol
2-oxopropyl,36.9 ± 0.6,-19.4 ± 0.6
4-cyanophenyl,31.2 ± 2.2,-29.5 ± 0.8
methoxy,25.8 ± 0.4,-19.3 ± 0.4
methoxymethyl,32.4 ± 0.5,-23.8 ± 0.5
ethyl,30.7 ± 0.4,-21.4 ± 0.4
4-pyridyl,27.6 ± 2.1,-32.9 ± 0.7
methylsulfonyl,34.4 ± 2.1,-28.1 ± 0.6
cyanomethyl,33.3 ± 0.5,-22.2 ± 0.5
oxiranyl,29.0 ± 0.5,-27.4 ± 0.5
H,26.3 ± 0.3,-32.1 ± 0.3